Calculated barriers for different R in [R]C1C=CCC1 with ammonia (addition) (gas phase, no zero-point energy; relative to separate molecules; closed-shell steps only; lowest routes found; ±0.6 kcal/mol)

R = methyl: CC1C=CCC1.N → C[C@@H]1CC[C@H](N)C1

barrier, kcal/mol
N.OC1C=CCC1 → N[C@@H]1CC[C@H](O)C1: 52.6
FC(F)(F)C1C=CCC1.N → N[C@@H]1CC[C@H](C(F)(F)F)C1: 54.0
N.[SiH3]C1C=CCC1 → N[C@@H]1CC[C@H]([SiH3])C1: 55.3
CC(C)C1C=CCC1.N → CC(C)[C@@H]1CC[C@H](N)C1: 56.1
CC#CC1C=CCC1.N → CC#C[C@@H]1CC[C@H](N)C1: 56.5
CC1C=CCC1.N → C[C@@H]1CC[C@H](N)C1: 56.6
COCC1C=CCC1.N → COC[C@@H]1CC[C@H](N)C1: 58.1